Substituent effects on [R]CC#N with dimethylamine, computed (gas phase, electronic energies; relative to separate molecules; closed-shell steps only; lowest routes found; ±0.6 kcal/mol)

R = cyanomethyl: CNC.N#CCCC#N → C/N=C(/CCC#N)NC

| R | barrier (kcal/mol) | reaction energy (kcal/mol) |
|---|---|---|
| carboxy | 76.7 | -15.6 |
| amino | 77.3 | -10.9 |
| cyanomethyl | 79.6 | -11.9 |
| H | 81.5 | -10.4 |
| tert-butyl | 83.1 | -5.4 |